Calculated reactions, lowest barriers found (electronic energies, gas phase; relative to separate molecules; products apart, ions in contact; from a machine-learned potential)

{
 "reactant": "CCO[C@]1(O)C=C[C@H]1C",
 "reactions_ev": [
  {
   "product": "C/C=C/C=C(\\O)OCC",
   "barrier": 1.58,
   "reaction_energy": -0.64,
   "error": 0.02,
   "type": "ring opening"
  },
  {
   "product": "CC1C=CC1=O.CCO",
   "barrier": 1.81,
   "reaction_energy": 0.3,
   "error": 0.02,
   "type": "loss of ethanol"
  },
  {
   "product": "CC1CC=C1O.CC=O",
   "barrier": 2.17,
   "reaction_energy": 0.3,
   "error": 0.02,
   "type": "loss of acetaldehyde"
  },
  {
   "product": "C=CC(C)C(=O)OCC",
   "barrier": 2.36,
   "reaction_energy": -1.44,
   "error": 0.02
  }
 ]
}

---

{
 "reactant": "C/N=C/NCC(C)Br",
 "reactions_ev": [
  {
   "product": "CN/C=N/CC(C)Br",
   "barrier": 2.13,
   "reaction_energy": 0.03,
   "error": 0.02,
   "type": "[1,3] hydrogen shift"
  },
  {
   "product": "Br.C/C=C/N/C=N/C",
   "barrier": 2.38,
   "reaction_energy": 0.98,
   "error": 0.03,
   "type": "loss of hydrogen bromide"
  },
  {
   "product": "Br.C=CCN/C=N/C",
   "barrier": 2.46,
   "reaction_energy": 1.13,
   "error": 0.03,
   "type": "loss of hydrogen bromide"
  },
  {
   "product": "C=C(C)Br.CNC=N",
   "barrier": 2.47,
   "reaction_energy": 0.94,
   "error": 0.02
  },
  {
   "product": "C=N/C=N/C.CCBr",
   "barrier": 4.71,
   "reaction_energy": 1.36,
   "error": 0.02
  }
 ]
}

---

{
 "reactant": "C#CC(N)(C=C)CS",
 "reactions_ev": [
  {
   "product": "C#C/C(N)=C/C.C=S",
   "barrier": 1.71,
   "reaction_energy": 0.93,
   "error": 0.02
  },
  {
   "product": "C=C=C(N)C=C.C=S",
   "barrier": 1.83,
   "reaction_energy": 0.98,
   "error": 0.03
  },
  {
   "product": "N[C@]12CSC[C@@]13C[C@@H]32",
   "barrier": 2.64,
   "reaction_energy": -0.37,
   "error": 0.09
  },
  {
   "product": "C#C/C(N)=C/CSC",
   "barrier": 3.34,
   "reaction_energy": -0.27,
   "error": 0.02
  },
  {
   "product": "C#CC(=[NH2+])C=C.C[S-]",
   "barrier": 3.38,
   "reaction_energy": 1.58,
   "error": 0.03
  },
  {
   "product": "C#CC(=N)C=C.CS",
   "barrier": 4.45,
   "reaction_energy": 0.68,
   "error": 0.02,
   "type": "loss of methanethiol"
  }
 ]
}

---

{
 "reactant": "C[SiH](C)CO.Nc1ncsc(=O)n1",
 "reactions_ev": [
  {
   "product": "C[Si](C)(CO)N1C(=O)SCN=C1N",
   "barrier": 1.32,
   "reaction_energy": -1.81,
   "error": 0.04,
   "type": "addition"
  },
  {
   "product": "C[SiH](C)COC1(O)N=C(N)N=CS1",
   "barrier": 1.66,
   "reaction_energy": 0.0,
   "error": 0.04,
   "type": "addition"
  },
  {
   "product": "C[SiH](C)COC(S)/N=C(/N)N=C=O",
   "barrier": 1.8,
   "reaction_energy": 0.14,
   "error": 0.04
  }
 ]
}